Computed reactant, transition state and product (gas phase, electronic energies; ±0.5 kcal/mol)

CC(=O)B(O)O → CC1(O)OB1O

Start (Å)
C 0.66 0.22 -0.10
C 1.23 -1.06 0.43
O 1.37 1.15 -0.45
B -0.93 0.45 -0.21
O -1.36 1.65 -0.67
O -1.78 -0.54 0.14
H 0.96 -1.17 1.48
H 2.31 -1.07 0.33
H 0.79 -1.91 -0.10
H -0.59 2.20 -0.86
H -2.70 -0.28 0.03

Saddle point (Å), 42 kcal/mol above the start
C 0.40 0.10 -0.27
C 1.19 -0.74 0.65
O 1.13 0.85 -1.03
B -1.16 0.36 -0.14
O -1.20 1.55 0.34
O -2.07 -0.64 -0.44
H 0.78 -0.65 1.66
H 2.25 -0.49 0.65
H 1.05 -1.78 0.35
H 0.55 1.45 -1.52
H -2.96 -0.35 -0.23

Product (Å), 36 kcal/mol from the start
C 0.31 0.05 -0.22
C 1.18 -0.60 0.80
O 1.09 0.58 -1.22
B -1.20 0.11 -0.20
O -0.64 1.13 0.45
O -2.41 -0.35 -0.55
H 0.60 -0.90 1.67
H 1.97 0.09 1.11
H 1.65 -1.48 0.37
H 0.54 0.82 -1.97
H -3.13 0.20 -0.21

Bond lengths, start to saddle to product (Å; atoms in order): O5-H10 0.96, 2.55, 2.71; C1-O5 2.53, 2.24, 1.59; O3-H10 2.26, 0.97, 0.96